Calculated reaction path (gas phase, no zero-point energy; from a machine-learned potential, ±5 kJ/mol)

CO[C@@H]1C[C@H]1[SiH2]N → CO/C(C)=C/[SiH2]N

18
reactant, positions in Å
C 2.452 -1.693 -0.251
O 1.806 -0.445 -0.398
C 0.484 -0.502 0.029
C -0.546 -1.043 -0.903
C -0.458 0.458 -0.632
Si -1.782 1.277 0.354
N -1.219 2.772 0.970
H 2.458 -2.014 0.794
H 1.963 -2.462 -0.852
H 3.475 -1.562 -0.590
H 0.367 -0.702 1.091
H -1.381 -1.591 -0.491
H -0.197 -1.376 -1.870
H 0.013 1.024 -1.426
H -2.174 0.271 1.378
H -2.982 1.587 -0.448
H -0.377 2.817 1.518
H -1.872 3.479 1.257

18
transition state, 283 kJ/mol above the reactant
C 2.151 -2.120 -0.399
O 1.751 -0.773 -0.544
C 0.408 -0.494 -0.320
C -0.580 -1.566 -0.492
C 0.118 0.909 -0.391
Si -1.474 1.642 0.136
N -1.202 3.216 0.753
H 1.956 -2.486 0.613
H 1.654 -2.769 -1.119
H 3.222 -2.133 -0.578
H 0.105 -0.602 0.802
H -0.368 -2.533 -0.057
H -1.620 -1.277 -0.559
H 0.947 1.531 -0.705
H -2.072 0.660 1.083
H -2.456 1.821 -0.956
H -0.566 3.372 1.517
H -1.941 3.897 0.748

18
product, -48 kJ/mol relative to the reactant
C 2.177 -2.099 -0.204
O 1.792 -0.744 -0.352
C 0.485 -0.394 -0.162
C -0.437 -1.446 0.371
C 0.146 0.871 -0.463
Si -1.488 1.697 -0.318
N -1.237 3.273 0.310
H 2.045 -2.452 0.819
H 1.631 -2.752 -0.886
H 3.232 -2.131 -0.455
H -0.065 -1.859 1.307
H -0.544 -2.270 -0.335
H -1.418 -1.019 0.548
H 0.958 1.476 -0.856
H -2.403 0.845 0.484
H -2.148 1.908 -1.625
H -0.760 3.408 1.185
H -1.931 3.986 0.164

Bond lengths, start to saddle to product (Å; atoms in order): C3-H11 1.09, 1.17, 2.15; C4-C5 1.53, 2.57, 2.53; C4-H11 2.22, 1.75, 1.09